Loss of methylamine: 6 computed examples (electronic energies, gas phase; products apart; closed-shell steps only; ±0.6 kcal/mol)

barrier, reaction energy in kcal/mol
- C=C(C)C(N)(CC)NC → C=C(C)C(=N)CC.CN: 58.3, 11.1
- C/C=C1\CCC1(C)NC → C=CC1=C(C)CC1.CN: 76.5, 18.2
- CNO/C(C)=C\O → CC(=O)C=O.CN: 19.0, -30.0
- C/C=C(\C)C(O)(CC)CN → C/C=C(\C)C(=O)CC.CN: 91.3, 9.2
- CNC1(C)NCCNO1 → CC1=NCCNO1.CN: 57.6, 8.5
- CCC(N)(CC)N(C)C → C=C(CC)N(C)C.CN: 115.0, 21.6